Calculated reaction energies (electronic energies, gas phase; relative to the pair in contact; products in contact; ±0.5 kcal/mol)

Reactant: C=[N+]([O-])[O-].ClCCl
Product: C=[N+]([O-])OCCl.[Cl-]
Reaction energy: -11.5 kcal/mol

Reactant: C=[N+]([O-])[O-].ClCCl
Product: O=[N+]([O-])CCCl.[Cl-]
Reaction energy: -43.8 kcal/mol


Reactant: C=[N+]([O-])[O-].CN
Product: CN[N+](C)([O-])[O-]
Reaction energy: 21.7 kcal/mol

Reactant: C=[N+]([O-])[O-].CN
Product: C=[N+]([O-])CN.[OH-]
Reaction energy: -20.9 kcal/mol